[1,3] shift of a group, calculated (gas phase, no zero-point energy; closed-shell steps only; from a machine-learned potential, ±0.6 kcal/mol)

(barrier, reaction energy; kcal/mol)
CCOC(O)C#CF | CCOC(F)=C=CO | 52.6 | -17.1
C/C=C/O/C(Br)=C\CC | CC/C=C(/Br)C(C)C=O | 72.1 | -16.7
CO/C=C(/CCl)SN | C=C(SN)C(Cl)OC | 39.4 | -0.9
C/C=C(\OC)C(C)(C=S)NC | CNC(C)(C=S)C(=O)C(C)C | 74.4 | -25.7
COC#CC(N)(F)CN | COC(=C=C(N)F)CN | 68.8 | -8.4
CSC1=[NH+]C=CC1C(C)=O | CC(=O)[S+](C)c1ccc[nH]1 | 21.8 | 7.1